Calculated reactions (gas phase, electronic energies; relative to separate molecules; closed-shell steps only; from a machine-learned potential)

product, barrier (kJ/mol)

# N[C@@H]1C(=O)[C@H]1[SiH3]
[NH2+]=C/C([O-])=C\[SiH3]	21 ± 2
N/C=C/[SiH3].[C-]#[O+]	125 ± 2
NC1C=C1O[SiH3]	197 ± 2
N/C(C=O)=C/[SiH3]	228 ± 2
# CN(/C=C/OC(F)(F)F)CCCl
C=CN(C)/C=C/OC(F)(F)F.Cl	266 ± 4
C/N=C\COC(F)(F)F.C=CCl	280 ± 4
CN(CCCl)C(F)/C=[O+]\[C-](F)F	360 ± 4
# CCC(=C=O)CN
C=C(CC)C(N)=O	173 ± 2
NCC1(C=O)CC1	262 ± 9
CCC1CNC1=O	270 ± 2
C=N.CCC=C=O	275 ± 2
CCC1=C(O)NC1	279 ± 2
C=C.NCC#CO	301 ± 2
NCC1=C(O)CC1	360 ± 2
# C#CCCN(C)/C=C/C(N)=O
C#CCC/[N+](C)=C/CC(=N)[O-]	276 ± 3
# CNSNC
CN.CN=S	214 ± 2
C=N.CNS	235 ± 2
C=NSNC.[H][H]	424 ± 9
# FCOCS.NCOC=O
NCOC(O)SCOCF	164 ± 3
NCO[C@@H](O)[C@@H](S)OCF	328 ± 3
NCO[C@@H](O)[C@@H](F)OCS	359 ± 3
# CO[C@@]1(Br)CNC[C@@H]1N
C=[NH+]C/C(=C\N)OC.[Br-]	241 ± 3
CBr.NC1CNCC1=O	263 ± 3
COC1(Br)C=CNC1.N	334 ± 3
C.N[C@@H]1C(=O)CN[C@@H]1Br	348 ± 3
CNCC(Br)(C=N)OC	431 ± 3
# C=C1SC12CO2.CC1=C(C=S)C1
C[C@@]12CC1=CSC[C@]21S[C@]12CO2	55 ± 4
C[C@@]12CC1=CS[C@@]1(C2)S[C@@]12CO2	60 ± 4
C=C1S[C@@]12COS[C@@H]2C1=C(C)C1	178 ± 9